Lowest calculated barriers found (electronic energies, gas phase; relative to separate molecules; products apart, ions in contact; closed-shell steps only)

{
  "reactant": "CSN(C)S.F/C=C\\C1BC1",
  "reactions_kcal_mol": [
    {
      "product": "CSN(C)S[C@H](CF)[C@H]1BC1",
      "barrier": 34,
      "reaction_energy": -24,
      "error": 1,
      "type": "addition"
    },
    {
      "product": "CN(S)SC[C@H](F)C[C@H]1BC1",
      "barrier": 89,
      "reaction_energy": -24,
      "error": 1,
      "type": "addition"
    }
  ]
}


{
  "reactant": "C=C1CC1(Br)CC",
  "reactions_kcal_mol": [
    {
      "product": "C=C(Br)C(=C)CC",
      "barrier": 50,
      "reaction_energy": -18,
      "error": 1
    },
    {
      "product": "Br.C=C1C/C1=C\\C",
      "barrier": 58,
      "reaction_energy": 27,
      "error": 1,
      "type": "loss of hydrogen bromide"
    },
    {
      "product": "Br.C=C1C=C1CC",
      "barrier": 61,
      "reaction_energy": 34,
      "error": 2,
      "type": "loss of hydrogen bromide"
    },
    {
      "product": "C=C.CC1=C(Br)C1",
      "barrier": 72,
      "reaction_energy": 40,
      "error": 1,
      "type": "loss of ethylene"
    },
    {
      "product": "C=C/C=C(/Br)CC",
      "barrier": 80,
      "reaction_energy": -20,
      "error": 1
    }
  ]
}


{
  "reactant": "C=C(NS)OC.CC/C=C(\\S)Br",
  "reactions_kcal_mol": [
    {
      "product": "CCCC(=S)Br.CO/C(C)=[NH+]/[S-]",
      "barrier": 11,
      "reaction_energy": -10,
      "error": 1
    },
    {
      "product": "CC/C=C(\\[S-])Br.CO/C(C)=[NH+]/S",
      "barrier": 12,
      "reaction_energy": 3,
      "error": 1,
      "type": "hydrogen transfer between molecules"
    },
    {
      "product": "CC[C@H](C/C(=N\\S)OC)[C@H](S)Br",
      "barrier": 31,
      "reaction_energy": -37,
      "error": 1,
      "type": "addition"
    }
  ]
}


{
  "reactant": "CC[C@H]1OCC[C@]1(C)S",
  "reactions_kcal_mol": [
    {
      "product": "CCOC(CC)C(C)=S",
      "barrier": 73,
      "reaction_energy": 12,
      "error": 1
    },
    {
      "product": "CCCOCCC(C)=S",
      "barrier": 105,
      "reaction_energy": 15,
      "error": 1
    }
  ]
}


{
  "reactant": "C=CC(=S)C=C.CNCNP",
  "reactions_kcal_mol": [
    {
      "product": "C=C/C(=C/C)SN(C)CNP",
      "barrier": 29,
      "reaction_energy": -12,
      "error": 1,
      "type": "addition"
    },
    {
      "product": "C=C/C(=C/C)SN(P)CNC",
      "barrier": 38,
      "reaction_energy": -10,
      "error": 1,
      "type": "addition"
    },
    {
      "product": "C=C/C(S)=C/CCNCNP",
      "barrier": 44,
      "reaction_energy": -23,
      "error": 1,
      "type": "addition"
    }
  ]
}


{
  "reactant": "C=C(O)C(Cl)CO",
  "reactions_kcal_mol": [
    {
      "product": "C/C(O)=C/Cl.C=O",
      "barrier": 40,
      "reaction_energy": 17,
      "error": 1,
      "type": "loss of formaldehyde"
    },
    {
      "product": "Cl.O=C1CC1CO",
      "barrier": 50,
      "reaction_energy": 33,
      "error": 1,
      "type": "loss of hydrogen chloride"
    },
    {
      "product": "C=C(O)/C=C/O.Cl",
      "barrier": 56,
      "reaction_energy": 12,
      "error": 1,
      "type": "loss of hydrogen chloride"
    },
    {
      "product": "CC(=O)C(Cl)CO",
      "barrier": 61,
      "reaction_energy": -12,
      "error": 1,
      "type": "[1,3] hydrogen shift"
    },
    {
      "product": "C=C1OC1(C)Cl.O",
      "barrier": 83,
      "reaction_energy": 32,
      "error": 1,
      "type": "loss of water"
    },
    {
      "product": "C=C=C(Cl)CO.O",
      "barrier": 84,
      "reaction_energy": 32,
      "error": 1,
      "type": "loss of water"
    },
    {
      "product": "C=C=O.OCCCl",
      "barrier": 96,
      "reaction_energy": 17,
      "error": 1,
      "type": "loss of ketene"
    },
    {
      "product": "C=C(O)CCl.C=O",
      "barrier": 98,
      "reaction_energy": 22,
      "error": 1,
      "type": "loss of formaldehyde"
    }
  ]
}


{
  "reactant": "CSN(C#CO)CO",
  "reactions_kcal_mol": [
    {
      "product": "C=S.OC=C=NCO",
      "barrier": 32,
      "reaction_energy": 3,
      "error": 1
    },
    {
      "product": "C=O.CSN=C=CO",
      "barrier": 35,
      "reaction_energy": 1,
      "error": 1,
      "type": "loss of formaldehyde"
    },
    {
      "product": "C=O.CSNC#CO",
      "barrier": 53,
      "reaction_energy": 20,
      "error": 1,
      "type": "loss of formaldehyde"
    },
    {
      "product": "C[SH+]N(C#C[O-])CO",
      "barrier": 55,
      "reaction_energy": 34,
      "error": 1,
      "type": "[1,5] hydrogen shift"
    },
    {
      "product": "CS[N+](=C=C[O-])CO",
      "barrier": 56,
      "reaction_energy": -6,
      "error": 1,
      "type": "[1,2] hydrogen shift"
    }
  ]
}


{
  "reactant": "CC(F)C1NN1.CN(O)SC=N",
  "reactions_kcal_mol": [
    {
      "product": "C[C@H](F)[C@H]1NN1[C@H](N)SN(C)O",
      "barrier": 51,
      "reaction_energy": -16,
      "error": 1,
      "type": "addition"
    }
  ]
}